Easiest reactions found, calculated (electronic energies, gas phase; products apart; closed-shell steps only; ±0.6 kcal/mol)

Start: C[C@@H]1CC[C@@H](C)C1=CN
- C.CC1CCC=C1C=N: barrier 68.1 kcal/mol, reaction energy +14.1 kcal/mol  (loss of methane)
- C[C@@H]1CC[C@@H](C)C1C=N: barrier 71.4 kcal/mol, reaction energy +1.1 kcal/mol  ([1,3] hydrogen shift)
- CC1=C(C=N)C(C)CC1.[H][H]: barrier 74.5 kcal/mol, reaction energy +27.6 kcal/mol  (loss of hydrogen)